Calculated start, saddle point and product (gas phase, electronic energies; machine-learned potential, ±3 kJ/mol)

C1OC2=C(C2)S1 → C=[O+]C1=C([S-])C1 (ring opening)

Start (Å)
C 0.90 0.36 1.36
O 1.06 0.68 -0.04
C 0.40 -0.27 -0.72
C -0.58 -0.98 -0.13
C -0.87 -0.26 -1.47
S -0.77 -0.41 1.49
H 0.99 1.27 1.95
H 1.65 -0.37 1.64
H -1.47 0.64 -1.45
H -0.98 -0.89 -2.34

Saddle point (Å), 176 kJ/mol above the start
C 1.18 0.89 0.86
O 1.46 -0.09 0.04
C 0.46 -0.66 -0.69
C -0.55 -1.32 -0.03
C -0.93 -0.23 -1.02
S -0.86 -1.61 1.54
H 0.24 1.41 0.77
H 2.01 1.25 1.43
H -1.42 0.65 -0.60
H -1.25 -0.51 -2.01

Product (Å), 116 kJ/mol from the start
C 1.68 1.18 -0.18
O 1.33 0.04 0.39
C 0.12 -0.44 0.27
C -0.75 -1.40 0.61
C -1.21 -0.20 -0.27
S -1.23 -2.77 1.35
H 0.95 1.74 -0.73
H 2.71 1.47 -0.01
H -1.85 0.55 0.18
H -1.41 -0.39 -1.33

Bond lengths, start to saddle to product (Å; atoms in order): C1–S6 1.85, 3.30, 5.14


C=NC(=N)[C@@H](C)S[C@@H](C)S → C=NC(=N)C(C)S.CC=S

Start (Å)
C -1.56 -0.20 2.62
N -0.60 0.62 2.50
C 0.64 0.15 2.01
N 1.53 -0.41 2.72
C 0.87 0.45 0.55
C 2.34 0.58 0.19
S 0.05 -0.90 -0.37
C -0.38 -0.05 -1.91
C -0.95 -1.09 -2.86
S -1.49 1.38 -1.70
H -2.50 0.15 3.01
H -1.47 -1.26 2.34
H 1.21 -0.52 3.68
H 0.31 1.35 0.30
H 2.88 -0.32 0.46
H 2.45 0.76 -0.87
H 2.78 1.42 0.74
H 0.53 0.39 -2.33
H -1.20 -0.63 -3.82
H -0.22 -1.89 -3.03
H -1.85 -1.53 -2.44
H -2.49 0.68 -1.15

Saddle point (Å), 176 kJ/mol above the start
C -1.69 -0.22 2.72
N -0.85 0.67 2.37
C 0.44 0.27 1.98
N 1.35 -0.17 2.75
C 0.74 0.53 0.52
C 2.22 0.52 0.19
S -0.12 -0.78 -0.43
C -0.30 0.05 -2.11
C -0.80 -1.06 -3.03
S -1.47 1.35 -1.78
H -2.67 0.09 3.05
H -1.46 -1.29 2.69
H 1.00 -0.24 3.70
H 0.22 1.44 0.19
H 2.68 -0.42 0.46
H 2.37 0.72 -0.87
H 2.70 1.31 0.76
H 0.70 0.39 -2.40
H -0.99 -0.61 -4.00
H -0.07 -1.86 -3.14
H -1.74 -1.46 -2.66
H -1.40 -0.12 -0.34

Product (Å), 75 kJ/mol from the start
C -1.39 -0.48 3.11
N -0.81 0.42 2.43
C 0.55 0.23 2.11
N 1.50 0.21 2.95
C 0.82 0.13 0.63
C 2.30 0.09 0.30
S 0.06 -1.40 -0.03
C -0.63 0.71 -2.74
C -1.27 -0.32 -3.60
S -1.40 1.90 -1.97
H -2.43 -0.34 3.39
H -0.89 -1.40 3.41
H 1.13 0.31 3.89
H 0.32 0.96 0.13
H 2.77 -0.78 0.74
H 2.44 0.07 -0.78
H 2.78 0.97 0.71
H 0.45 0.62 -2.63
H -0.85 -0.26 -4.61
H -1.02 -1.32 -3.22
H -2.34 -0.20 -3.64
H -1.21 -1.01 0.05

Changing bonds at start, saddle and product (Å; atoms numbered as listed): S7–C8 1.81, 1.88, 3.50; S10–H22 1.34, 2.05, 3.55; S7–H22 3.09, 1.44, 1.34